Calculated barriers (gas phase, no zero-point energy; closed-shell steps only)

reactant: [O-]OCOC(F)(F)F
product: C1OO1.[O-]C(F)(F)F
barrier: 5.9 ± 0.6 kcal/mol

reactant: [O-]OCOC(F)(F)F
product: FC1(F)OCOO1.[F-]
barrier: 45.4 ± 0.6 kcal/mol

reactant: [O-]OCOC(F)(F)F
product: O=CO.[O-]C(F)(F)F
barrier: 67.1 ± 0.6 kcal/mol

* * *

reactant: C[C@@H]1CC=C(O)[C@]1(C)Cl
product: C[C@@H]1CCC(=O)[C@]1(C)Cl
barrier: 67.1 ± 0.6 kcal/mol

reactant: C[C@@H]1CC=C(O)[C@]1(C)Cl
product: C.CC1C=CC(O)=C1Cl
barrier: 80.3 ± 0.6 kcal/mol

reactant: C[C@@H]1CC=C(O)[C@]1(C)Cl
product: C[C@@]1(Cl)[C@H]2C[C@H](C2)[C@H]1O
barrier: 82.1 ± 2.1 kcal/mol

reactant: C[C@@H]1CC=C(O)[C@]1(C)Cl
product: C[C@H](CC=C=O)[C@@H](C)Cl
barrier: 88.5 ± 0.6 kcal/mol

* * *

reactant: CO/C(C)=C(\C)NC(=O)F
product: CO/C(C)=C(\C)N=C=O.F
barrier: 46.0 ± 0.7 kcal/mol

reactant: CO/C(C)=C(\C)NC(=O)F
product: C.COC(C)=C=NC(=O)F
barrier: 105.2 ± 0.7 kcal/mol